Lowest calculated barriers found (electronic energies, gas phase; relative to separate molecules; ±2 kJ/mol)

Reactant: CC1SC1(C)C.CCC(N)N
Product: CC[C@@H](N)N[C@@H](C)C(C)(C)S
Reaction energy: -48 kJ/mol
Barrier: 201 kJ/mol

Reactant: C1OC2C1[BH-]1[NH2+]C12
Product: C1=CC2CO[BH-]2[NH2+]1
Reaction energy: -200 kJ/mol
Barrier: 152 kJ/mol

Reactant: C1OC2C1[BH-]1[NH2+]C12
Product: NB[C@@H]1[C@@H]2CO[C@H]12
Reaction energy: -105 kJ/mol
Barrier: 166 kJ/mol

Reactant: C1OC2C1[BH-]1[NH2+]C12
Product: [BH2-]1[NH+]=C[C@@H]2OC[C@H]12
Reaction energy: -77 kJ/mol
Barrier: 198 kJ/mol

Reactant: C1OC2C1[BH-]1[NH2+]C12
Product: C=C[BH-]1[NH2+]C1C=O
Reaction energy: -134 kJ/mol
Barrier: 215 kJ/mol